Calculated reactions, lowest barriers found (electronic energies, gas phase; reactants and products apart)

From C=C=C1C(=C)C1(C)S
→ C=C(C#CC)C(C)=S: Ea = 0.96 ± 0.03 eV   energy change -1.44 ± 0.02 eV
→ C=C=C(C=C)C(C)=S: Ea = 2.07 ± 0.09 eV   energy change -1.32 ± 0.02 eV
→ C#CC1=C(C)C1(C)S: Ea = 2.37 ± 0.02 eV   energy change -0.02 ± 0.02 eV  ([1,5] hydrogen shift)

From NP/N=C\F.OC/C(Br)=N\P
→ NP(Br)/N=C\F.OC/C=N\P: Ea = 1.02 ± 0.03 eV   energy change -0.83 ± 0.03 eV
→ NPN(CF)C(Br)(CO)N=P: Ea = 1.40 ± 0.03 eV   energy change -0.58 ± 0.03 eV  (addition)
→ NPN[C@@H](F)[C@](Br)(CO)N=P: Ea = 1.45 ± 0.03 eV   energy change -0.79 ± 0.03 eV  (addition)
→ NPNC(F)N(P)/C(Br)=C/O: Ea = 1.56 ± 0.03 eV   energy change -0.93 ± 0.03 eV  (addition)

From BN[C@@](C)(C=O)[C@](S)(Cl)C=C
→ BN/C(C)=C/O.C=CC(=S)Cl: Ea = 1.64 ± 0.03 eV   energy change 0.86 ± 0.03 eV
→ BNC(C)(C=O)C(=S)C=C.Cl: Ea = 1.65 ± 0.04 eV   energy change 0.47 ± 0.03 eV  (loss of hydrogen chloride)
→ BN/C(C)=C\OC/C=C(/S)Cl: Ea = 1.99 ± 0.03 eV   energy change 0.45 ± 0.03 eV  ([3,3] sigmatropic shift)
→ BN[C@@](C)(C=O)[C@@]1(Cl)S[C@@H]1C: Ea = 2.43 ± 0.04 eV   energy change -0.40 ± 0.03 eV
→ BN1[C@H](O)[C@@]1(C)[C@](S)(Cl)C=C: Ea = 3.04 ± 0.04 eV   energy change 1.01 ± 0.03 eV
→ BN1[C@@H](C)[C@@](S)(Cl)[C@]1(C)C=O: Ea = 3.73 ± 0.04 eV   energy change 0.02 ± 0.03 eV

From CC[B-]12[NH2+]C1C2=N
→ CC[BH-]1[NH+]=CC1=N: Ea = 2.15 ± 0.02 eV   energy change -0.51 ± 0.02 eV
→ CC[B-]1(C#N)C[NH2+]1: Ea = 2.23 ± 0.03 eV   energy change -2.27 ± 0.02 eV
→ CC[B-]12NC1C2=[NH2+]: Ea = 3.27 ± 0.02 eV   energy change -0.95 ± 0.02 eV  ([1,4] hydrogen shift)

From CN1C(CCl)CP1N
→ CNC(CCl)CP=N: Ea = 1.81 ± 0.02 eV   energy change 0.84 ± 0.03 eV
→ CN1CC(Cl)CP1N: Ea = 1.97 ± 0.02 eV   energy change -0.54 ± 0.02 eV
→ C/N=P\N.C=CCCl: Ea = 2.37 ± 0.02 eV   energy change 1.00 ± 0.02 eV  (retro-[2+2] cycloaddition)
→ C=NC(CCl)CPN: Ea = 2.57 ± 0.09 eV   energy change 0.63 ± 0.02 eV
→ C/N=P/N.C=CCCl: Ea = 2.59 ± 0.03 eV   energy change 1.00 ± 0.02 eV  (retro-[2+2] cycloaddition)
→ CN1C(Cl)CCP1N: Ea = 2.76 ± 0.03 eV   energy change -0.88 ± 0.02 eV
→ C/N=C(\CCl)CPN: Ea = 2.87 ± 0.02 eV   energy change 0.61 ± 0.02 eV
→ CC(CCl)N(C)P=N: Ea = 3.16 ± 0.09 eV   energy change -0.07 ± 0.03 eV

From CO[C@@H]1C[C@]1(S)Br
→ COCCC(=S)Br: Ea = 2.25 ± 0.09 eV   energy change -0.58 ± 0.02 eV
→ Br.COC1CC1=S: Ea = 2.30 ± 0.02 eV   energy change 1.14 ± 0.02 eV  (loss of hydrogen bromide)
→ C=C(Br)C(S)OC: Ea = 2.46 ± 0.02 eV   energy change -0.40 ± 0.02 eV
→ COC(C)C(=S)Br: Ea = 2.65 ± 0.02 eV   energy change -0.69 ± 0.02 eV
→ CO/C(C)=C(/S)Br: Ea = 2.88 ± 0.09 eV   energy change -0.48 ± 0.02 eV